Calculated barriers (electronic energies, gas phase; ±0.6 kcal/mol)

Start: CC(=S)OC1(C)CCS1

| product | barrier (kcal/mol) | kind |
|---|---|---|
| CC(=O)S.CC1=CCS1 | 34.5 |  |
| C=C1CCS1.CC(=O)S | 35.4 |  |
| CC(=O)CCSC(C)=S | 40.7 |  |
| C=C(CCS)OC(C)=S | 56.1 |  |
| C=C(S)OC1(C)CCS1 | 63.9 | [1,3] hydrogen shift |